Computed reactions and their energies (electronic energies, gas phase; reactants and products apart; closed-shell steps only)

reactant: C[BH:2]C.ClCCO[CH3:1]
product: C[B:2](C)[CH2:1]OCCCl.[H:3][H:4]
bonds: broken C1–H3, B2–H4; formed C1–B2, H3–H4
reaction energy: 2.4 ± 0.6 kcal/mol

reactant: CO[CH2:1]CCl.C[BH:2]C
product: CO[CH:1](CCl)[B:2](C)C.[H:3][H:4]
bonds: broken C1–H3, B2–H4; formed C1–B2, H3–H4
reaction energy: 3.8 ± 0.6 kcal/mol

reactant: COC[CH2:1]Cl.C[BH:2][CH3:3]
product: COC[CH:1](Cl)[BH:2]C.[CH4:3]
bonds: broken C1–H4, B2–C3; formed C1–B2, H4–C3
reaction energy: -2.9 ± 0.6 kcal/mol

reactant: COC[CH2:1][Cl:2].C[BH:3]C
product: COC[CH3:1].C[B:3](C)[Cl:2]
bonds: broken C1–Cl2, B3–H4; formed C1–H4, Cl2–B3
reaction energy: -40.3 ± 0.6 kcal/mol

reactant: C[BH:3]C.ClCC[C:1]#[CH:2]
product: C[B:3](C)[C:1](CCCl)=[CH2:2]
bonds: broken B3–H4; formed C1–B3, C2–H4
reaction energy: -47.7 ± 0.6 kcal/mol

reactant: C#C[CH2:1]CCl.C[BH:2][CH3:3]
product: C#C[CH:1](CCl)[BH:2]C.[CH4:3]
bonds: broken C1–H4, B2–C3; formed C1–B2, H4–C3
reaction energy: -2.4 ± 0.6 kcal/mol

reactant: C[BH:3][CH3:4].ClCC[C:1]#[CH:2]
product: C[BH:3]/[C:1](CCCl)=[CH:2]/[CH3:4]
bonds: broken B3–C4; formed C1–B3, C2–C4
reaction energy: -40.3 ± 0.6 kcal/mol

reactant: C[BH:3][CH3:4].ClCC[C:1]#[CH:2]
product: C[BH:3]/[CH:2]=[C:1](\CCCl)[CH3:4]
bonds: broken B3–C4; formed C1–C4, C2–B3
reaction energy: -40.8 ± 0.6 kcal/mol

reactant: C#CC[CH2:1][Cl:2].C[BH:3]C
product: C#CC[CH3:1].C[B:3](C)[Cl:2]
bonds: broken C1–Cl2, B3–H4; formed C1–H4, Cl2–B3
reaction energy: -39.9 ± 0.6 kcal/mol

reactant: C[BH:3][CH3:4].ClCC[C:1]#[CH:2]
product: C[BH:3][C:1]1(CCCl)[CH2:2][CH2:4]1
bonds: broken B3–C4, C4–H5; formed C1–B3, C1–C4, C2–C4, C2–H5
reaction energy: -32.7 ± 0.6 kcal/mol

reactant: CC[OH:3].O[B:1](CCl)[OH:2]
product: CC[O:3][B:1](O)CCl.[OH2:2]
bonds: broken B1–O2, O3–H4; formed B1–O3, O2–H4
reaction energy: -1.6 ± 0.6 kcal/mol

reactant: CC[OH:3].O[B:2](O)[CH2:1]Cl
product: CC[O:3][B:2](O)O.Cl[CH3:1]
bonds: broken C1–B2, O3–H4; formed C1–H4, B2–O3
reaction energy: -24.0 ± 0.6 kcal/mol

reactant: OC[CH3:3].O[B:1](CCl)[OH:2]
product: OC[CH2:3][B:1](O)CCl.[OH2:2]
bonds: broken B1–O2, C3–H4; formed B1–C3, O2–H4
reaction energy: 30.7 ± 0.6 kcal/mol

reactant: C[CH2:3]O.O[B:2](O)[CH2:1]Cl
product: C[CH:3](O)[B:2](O)O.Cl[CH3:1]
bonds: broken C1–B2, C3–H4; formed C1–H4, B2–C3
reaction energy: 0.8 ± 0.6 kcal/mol

reactant: COC[CH2:1][Cl:2].O[CH2:4][CH3:3]
product: COC[CH3:1].O[CH:4]=[CH2:3].[ClH:2]
bonds: broken C1–Cl2, C3–H5, C4–H6; formed C1–H6, Cl2–H5
reaction energy: 13.7 ± 0.6 kcal/mol

reactant: COC[CH2:1][Cl:2].C[CH2:3]O
product: COC[CH3:1].C[CH:3](O)[Cl:2]
bonds: broken C1–Cl2, C3–H4; formed C1–H4, Cl2–C3
reaction energy: -7.0 ± 0.6 kcal/mol

reactant: CO[CH2:1]CCl.C[CH2:2][OH:3]
product: CO[CH:1](CCl)[CH2:2]C.[OH2:3]
bonds: broken C1–H4, C2–O3; formed C1–C2, H4–O3
reaction energy: -13.6 ± 0.6 kcal/mol

reactant: CC[OH:3].[CH3:1][Cl:2]
product: CC[O:3][CH3:1].[ClH:2]
bonds: broken C1–Cl2, O3–H4; formed C1–O3, Cl2–H4
reaction energy: 3.0 ± 0.4 kcal/mol

reactant: C[CH2:3][OH:4].[CH3:1][Cl:2]
product: C[CH:3]=[O:4].[CH4:1].[ClH:2]
bonds: broken C1–Cl2, C3–H5, O4–H6; formed C1–H5, Cl2–H6
reaction energy: 1.4 ± 0.3 kcal/mol

reactant: C[CH2:3]O.[CH3:1][Cl:2]
product: C[CH:3](O)[Cl:2].[CH4:1]
bonds: broken C1–Cl2, C3–H4; formed C1–H4, Cl2–C3
reaction energy: -10.0 ± 0.3 kcal/mol

reactant: CC[OH:3].O=[N+]([CH2:1]Cl)[O-:2]
product: CC[OH:3].[O-]/[N+](=[CH:1]\Cl)[OH:2]
bonds: broken C1–H4, O3–H5; formed O2–H5, H4–O3
reaction energy: 12.6 ± 0.6 kcal/mol

reactant: CC[OH:3].[O-][N+:1](CCl)=[O:2]
product: CC[O:3][N+:1]([O-])(CCl)[OH:2]
bonds: broken O3–H4; formed N1–O3, O2–H4
reaction energy: 28.1 ± 0.6 kcal/mol

reactant: CC[OH:4].O=[N+:2]([CH2:1]Cl)[O-:3]
product: CC[O:4][CH2:1]Cl.O=[N:2][OH:3]
bonds: broken C1–N2, O4–H5; formed C1–O4, O3–H5
reaction energy: -7.2 ± 0.6 kcal/mol

reactant: ClC[c:1]1occ[cH:2]1.[O+](=[CH2:3])[O-:4]
product: ClC[C@:1]12OC=C[C@H:2]1[CH2:3]O[O:4]2
bonds: formed C1–O4, C2–C3
reaction energy: -56.7 ± 0.7 kcal/mol

reactant: ClC[c:1]1occ[cH:2]1.[O+](=[CH2:3])[O-:4]
product: ClC[C@:1]12OC=C[C@H:2]1[O:4]O[CH2:3]2
bonds: formed C1–C3, C2–O4
reaction energy: -51.8 ± 0.7 kcal/mol

reactant: ClCc1c[cH:1][cH:2]o1.[O+](=[CH2:3])[O-:4]
product: ClCC1=C[C@H:1]2[C@@H:2](O1)[CH2:3]O[O:4]2
bonds: formed C1–O4, C2–C3
reaction energy: -52.2 ± 0.7 kcal/mol

reactant: ClCc1c[cH:1][cH:2]o1.[O+](=[CH2:3])[O-:4]
product: ClCC1=C[C@H:1]2[C@@H:2](O1)[O:4]O[CH2:3]2
bonds: formed C1–C3, C2–O4
reaction energy: -56.4 ± 0.7 kcal/mol

reactant: C=[O+:3][O-:4].ClCc1c[cH:1][cH:2]o1
product: C=[O:3].ClCC1=C[C@H:1]2[C@@H:2](O1)[O:4]2
bonds: broken O3–O4; formed C1–O4, C2–O4
reaction energy: -65.3 ± 0.7 kcal/mol

reactant: C=[O+:2][O-:3].C[Cl:1]
product: C=[O:2].C[Cl+:1][O-:3]
bonds: broken O2–O3; formed Cl1–O3
reaction energy: -7.8 ± 0.4 kcal/mol

reactant: Cl[CH3:1].[O+](=[CH2:2])[O-:3]
product: Cl[CH2:1][CH2:2]O[OH:3]
bonds: broken C1–H4; formed C1–C2, H4–O3
reaction energy: -51.9 ± 0.4 kcal/mol

reactant: Cc1ccc(CCl)[cH:1][cH:2]1.[O+](=[CH2:3])[O-:4]
product: CC1=CC=C(CCl)[C@@H:1]2[C@H:2]1[CH2:3]O[O:4]2
bonds: formed C1–O4, C2–C3
reaction energy: -35.4 ± 0.8 kcal/mol

reactant: Cc1cc[c:1](CCl)[cH:2]c1.[O+](=[CH2:3])[O-:4]
product: CC1=C[C@H:2]2[C@@:1](CCl)(C=C1)[O:4]O[CH2:3]2
bonds: formed C1–O4, C2–C3
reaction energy: -35.5 ± 0.8 kcal/mol

reactant: Cc1cc[c:1](CCl)[cH:2]c1.[O+](=[CH2:3])[O-:4]
product: CC1=C[C@H:2]2[C@@:1](CCl)(C=C1)[CH2:3]O[O:4]2
bonds: formed C1–C3, C2–O4
reaction energy: -33.7 ± 0.8 kcal/mol

reactant: C[c:2]1ccc(CCl)c[cH:1]1.[O+](=[CH2:3])[O-:4]
product: C[C@@:2]12C=CC(CCl)=C[C@@H:1]1[CH2:3]O[O:4]2
bonds: formed C1–C3, C2–O4
reaction energy: -34.5 ± 0.8 kcal/mol

reactant: Cc1ccc([CH2:1]Cl)cc1.[O+](=[CH2:2])[O-:3]
product: Cc1ccc([CH:1](Cl)[CH2:2]O[OH:3])cc1
bonds: broken C1–H4; formed C1–C2, H4–O3
reaction energy: -51.9 ± 0.8 kcal/mol

reactant: ClC[c:1]1ccnc[cH:2]1.[O+](=[CH2:3])[O-:4]
product: ClC[C@:1]12C=CN=C[C@H:2]1[CH2:3]O[O:4]2
bonds: formed C1–O4, C2–C3
reaction energy: -35.3 ± 0.8 kcal/mol

reactant: ClCc1ccnc[cH:1]1.[O+](=[CH2:2])[O-:3]
product: ClCc1ccnc[c:1]1[CH2:2]O[OH:3]
bonds: broken C1–H4; formed C1–C2, H4–O3
reaction energy: -53.4 ± 0.8 kcal/mol

reactant: ClCc1ccn[cH:1]c1.[O+](=[CH2:2])[O-:3]
product: ClCc1ccn[c:1]([CH2:2]O[OH:3])c1
bonds: broken C1–H4; formed C1–C2, H4–O3
reaction energy: -54.8 ± 0.8 kcal/mol

reactant: C(=[O:3])[OH:4].CO[CH2:1][Cl:2]
product: CO[CH2:1][O:3]C=[O:4].[ClH:2]
bonds: broken C1–Cl2, O4–H5; formed C1–O3, Cl2–H5
reaction energy: 2.3 ± 0.5 kcal/mol

reactant: ClC[O:1][CH3:2].O[CH:4]=[O:3]
product: O[CH:4]([O:1]CCl)[O:3][CH3:2]
bonds: broken O1–C2; formed O1–C4, C2–O3
reaction energy: -0.1 ± 0.5 kcal/mol

reactant: CO[CH2:1]Cl.O[CH:3]=[O:2]
product: CO[CH:1](Cl)[CH:3](O)[OH:2]
bonds: broken C1–H4; formed C1–C3, H4–O2
reaction energy: -2.9 ± 0.5 kcal/mol

reactant: CO[CH2:1]Cl.O=[CH:2][OH:3]
product: CO[CH:1](Cl)[CH:2]=O.[OH2:3]
bonds: broken C1–H4, C2–O3; formed C1–C2, H4–O3
reaction energy: 10.6 ± 0.5 kcal/mol

reactant: ClCO[CH3:1].O[CH:3]=[O:2]
product: O[CH:3]([CH2:1]OCCl)[OH:2]
bonds: broken C1–H4; formed C1–C3, H4–O2
reaction energy: -3.0 ± 0.5 kcal/mol

reactant: CC[CH2:1][Cl:2].O[CH:4]=[O:3]
product: CC[CH2:1][O:3][CH:4](O)[Cl:2]
bonds: broken C1–Cl2; formed C1–O3, Cl2–C4
reaction energy: 6.8 ± 0.5 kcal/mol

reactant: CC[CH2:1][Cl:2].O=[CH:3][OH:4]
product: CC[CH2:1][OH:4].O=[CH:3][Cl:2]
bonds: broken C1–Cl2, C3–O4; formed C1–O4, Cl2–C3
reaction energy: 18.0 ± 0.5 kcal/mol

reactant: ClCC[CH3:1].O[CH:3]=[O:2]
product: O[CH:3]([CH2:1]CCCl)[OH:2]
bonds: broken C1–H4; formed C1–C3, H4–O2
reaction energy: -0.9 ± 0.5 kcal/mol